Calculated start, saddle point and product (gas phase, electronic energies; from a machine-learned potential, ±2 kJ/mol)

O=C1CC(CBr)N1 → C=CCBr.N=C=O (retro-[2+2] cycloaddition)

Reactant (Å):
O 1.414 0.024 -2.579
C 0.890 0.138 -1.505
C 1.329 -0.030 -0.040
C -0.110 0.431 0.319
C -0.937 -0.583 1.060
Br -2.806 -0.043 1.085
N -0.374 0.495 -1.116
H 1.566 -1.053 0.238
H 2.125 0.643 0.265
H -0.156 1.401 0.811
H -0.908 -1.551 0.568
H -0.631 -0.674 2.098
H -1.168 0.832 -1.634

Transition state (Å), 226 kJ/mol above it:
O 1.430 0.076 -2.443
C 0.603 0.206 -1.598
C 1.303 0.021 0.108
C 0.096 0.399 0.680
C -0.861 -0.594 1.219
Br -2.678 0.053 1.294
N -0.658 0.450 -1.391
H 1.589 -1.022 0.139
H 2.112 0.736 0.093
H -0.111 1.442 0.869
H -0.857 -1.507 0.633
H -0.585 -0.817 2.250
H -1.149 0.585 -2.278

Product (Å), at 45 kJ/mol:
O 1.231 0.074 -2.965
C 0.108 0.240 -2.699
C 1.394 0.072 0.386
C 0.435 0.371 1.262
C -0.589 -0.611 1.696
Br -2.391 0.021 1.263
N -1.009 0.398 -2.260
H 1.450 -0.907 -0.073
H 2.143 0.796 0.101
H 0.380 1.357 1.703
H -0.477 -1.567 1.197
H -0.606 -0.747 2.773
H -1.836 0.532 -2.811

Bond lengths, start to saddle to product (Å; atoms in order): C2–C3 1.54, 1.85, 3.35; C4–N7 1.46, 2.20, 3.81


Nc1cc([N+](=O)[O-])n[nH]1 → Nc1cc([N+](=O)[O-])[nH]n1 ([1,5] hydrogen shift)

Reactant (Å):
C 0.334 -0.700 -0.204
C -0.295 -0.374 0.977
N -0.727 0.905 0.841
N -0.415 1.458 -0.344
C 0.213 0.477 -0.959
N -0.582 -1.099 2.129
N 0.721 0.674 -2.301
O 1.234 -0.310 -2.822
O 0.612 1.773 -2.810
H 0.819 -1.616 -0.480
H -1.278 1.431 1.495
H -0.272 -2.054 2.056
H -0.200 -0.683 2.966

Transition state (Å), 205 kJ/mol above it:
C 0.312 -0.699 -0.160
C -0.121 -0.342 1.115
N -0.398 0.979 1.184
N -0.208 1.523 -0.166
C 0.170 0.465 -0.886
N -0.317 -1.140 2.216
N 0.415 0.611 -2.311
O 0.906 -0.360 -2.871
O 0.113 1.667 -2.836
H 0.660 -1.650 -0.519
H -1.280 1.452 0.446
H 0.233 -1.981 2.241
H -0.319 -0.642 3.090

Product (Å), at -9 kJ/mol:
C 0.270 -0.814 -0.118
C -0.050 -0.395 1.191
N -0.495 0.862 1.220
N -0.475 1.265 -0.064
C -0.022 0.297 -0.872
N -0.008 -1.153 2.350
N 0.092 0.525 -2.279
O 0.520 -0.388 -2.965
O -0.248 1.632 -2.686
H 0.638 -1.760 -0.466
H -0.765 2.188 -0.333
H 0.771 -1.789 2.389
H -0.063 -0.585 3.180

Changing bonds at start, saddle and product (Å; atoms numbered as listed): N3–H11 1.00, 1.24, 2.06; N4–H11 2.03, 1.24, 1.00